Computed reactions, easiest found (electronic energies, gas phase; products apart; closed-shell steps only; ±1 kcal/mol)

# CS(=O)(=O)OCC(=O)NCC(F)(F)F
* CS1(=O)(O)OCC(=O)N1CC(F)(F)F, activation energy 58.2 kcal/mol   reaction energy 51.2 kcal/mol
* C=S(=O)(O)OCC(=O)NCC(F)(F)F, activation energy 74.3 kcal/mol   reaction energy 50.1 kcal/mol  ([1,3] hydrogen shift)
* CS(=O)(=O)N(CC(F)(F)F)C(=O)CO, activation energy 80.3 kcal/mol   reaction energy 12.1 kcal/mol
* COS(C)(=O)=O.O=C=NCC(F)(F)F, activation energy 92.5 kcal/mol   reaction energy 21.4 kcal/mol
* CN(CC(F)(F)F)C(=O)COS(=O)O, activation energy 94.9 kcal/mol   reaction energy 16.5 kcal/mol